Computed activation energies (gas phase, no zero-point energy; relative to separate molecules; closed-shell steps only)

CSP1N=C(C)C=CC1(C)C

| product | barrier (kcal/mol) |
|---|---|
| CS/P=N/C(C)=C\C=C(C)C | 40.4 ± 0.8 |
| C=C1C=CC(C)(C)P=N1.CS | 52.1 ± 0.8 |
| C=C1C=CC(C)(C)P(SC)N1 | 66.4 ± 0.8 |
| CSP1NC(C)=C[C@H]2C[C@]21C | 67.9 ± 2.2 |
| C=C(C)/C=C\C(C)/N=P/SC | 67.9 ± 0.8 |
| C=C(C)C/C=C(C)\N=P\SC | 68.6 ± 0.8 |
| CSP1N=C2CC2CC1(C)C | 103.4 ± 2.1 |

CC1=CCOC(C)C1

| product | barrier (kcal/mol) |
|---|---|
| C=CC(=C)C.CC=O | 52.0 ± 0.3 |
| C=CC/C(C)=C\CO | 72.5 ± 0.3 |
| C/C=C/C(C)=C\CO | 74.1 ± 0.3 |
| C/C=C\C(C)=C/CO | 77.5 ± 0.3 |

CC#CO[C@H]1C(=O)C[C@H]1C

| product | barrier (kcal/mol) |
|---|---|
| CC(=C=O)OC1=CC(C)C1 | 36.5 ± 0.6 |
| C=C=O.CC#CO/C=C\C | 50.9 ± 0.4 |
| C[C@@H]1[C@H]2C(=O)[C@@H]1O[C][C@@H]2C | 57.8 ± 2.1 |
| CC#CO[C@@]1(C=O)C[C@H]1C | 67.8 ± 0.4 |
| CC#CO[C@@H]1[C@H](C)[C@@H]1C=O | 77.7 ± 0.4 |

CC12[BH2-][O+](CC1)NC2

| product | barrier (kcal/mol) |
|---|---|
| BCC1CCONC1 | 38.7 ± 0.6 |
| CCC1(C)BONC1 | 60.0 ± 0.6 |
| BONC/C(C)=C\C | 60.6 ± 0.6 |

N=C1ON=CC1N

| product | barrier (kcal/mol) |
|---|---|
| N=C=O.NC1C=N1 | 49.1 ± 2.1 |
| N=C1O[N-]CC1=[NH2+] | 53.6 ± 0.5 |
| N=C/C(N)=C\N=O | 58.2 ± 0.5 |
| N=C=CN.N=C=O | 64.5 ± 0.5 |
| N#CC(N)/C=N\O | 67.1 ± 0.6 |
| Nc1cnoc1N | 74.6 ± 0.5 |
| N=C=C(N)/C=N\O | 77.0 ± 0.5 |
| N=C1ON[C]C1N | 77.6 ± 0.5 |
| N=C1ON[C@H]2N[C@@H]12 | 80.6 ± 0.5 |

C/C(Br)=C(\C(S)=N\N)C(C)Br

| product | barrier (kcal/mol) |
|---|---|
| C=C(Br)C(=C=NN)C(C)Br.S | 58.8 ± 0.8 |

C/C=C\F.CCNOCBr

| product | barrier (kcal/mol) |
|---|---|
| CCN(OCBr)C(C)CF | 60.7 ± 0.7 |

C=C(C)P(CC)C1=CCCN1

| product | barrier (kcal/mol) |
|---|---|
| C=C.CC(C)=PC1=CCCN1 | 53.4 ± 0.8 |
| CCP1C2=CCCN2CC1C | 61.8 ± 0.8 |
| C=C1CC2(CCCN2)P1CC | 62.8 ± 2.2 |